Calculated relative energies of isomers, kJ/mol (gas phase, electronic energies; best shapes found; from a machine-learned potential, ±3 kJ/mol)

isomer,energy
C[C@@H](CCCl)C(=O)[C@H](N)O,0
C[C@](O)(/C=C/CCl)[C@H](N)O,50
N[C@H](O)[C@]1(O)C[C@H]1CCCl,74